Lowest calculated barriers found (gas phase, no zero-point energy; products apart, ions in contact; from a machine-learned potential)

reaction, barrier, reaction energy (eV)
CCB1CCCN=N1 -> CCB1CCC1.N#N | 1.35 ± 0.02 | -1.01 ± 0.02
CCB1CCCN=N1 -> CCB1CCC=NN1 | 3.38 ± 0.03 | -1.44 ± 0.02
CCB1CCCN=N1 -> CC[N+]1=BCCC[N-]1 | 3.99 ± 0.02 | 1.95 ± 0.09
C=C(C)C(C)(N)CBr -> C=C(C)CC(C)=[NH2+].[Br-] | 2.05 ± 0.02 | 0.01 ± 0.03
C=C(C)C(C)(N)CBr -> C=C(C)C(C)([NH3+])[CH-]Br | 2.96 ± 0.02 | 2.62 ± 0.02
C=C(C)C(C)(N)CBr -> C=C(C)C(=C)CBr.N | 3.25 ± 0.02 | 0.61 ± 0.02
C=C(C)C(C)(N)CBr -> C=C(C)C(C)=N.CBr | 3.55 ± 0.02 | 0.62 ± 0.02
C=C(C)C(C)(N)CBr -> Br.C#CC.C=C(C)N | 3.70 ± 0.03 | 2.23 ± 0.03